Computed barriers for different R in [R]C#N with aniline (addition) (electronic energies, gas phase; relative to separate molecules; lowest routes found; ±0.8 kcal/mol)

R = methylthio: CSC#N.Nc1ccccc1 → CSC(=N)C1C=CC=CC1=N

barrier, kcal/mol
N#CC1CO1.Nc1ccccc1 → N=C1C=CC=C[C@@H]1C(=N)[C@@H]1CO1: 37.3
N#CCO.Nc1ccccc1 → N=C1C=CC=CC1C(=N)CO: 35.5
CC#N.Nc1ccccc1 → CC(=N)C1C=CC=CC1=N: 39.9
CSC#N.Nc1ccccc1 → CSC(=N)C1C=CC=CC1=N: 32.8
CN(C)C#N.Nc1ccccc1 → CN(C)C(=N)C1C=CC=CC1=N: 42.6
COC(=O)C#N.Nc1ccccc1 → COC(=O)C(=N)C1C=CC=CC1=N: 38.0
N#CCC(=O)O.Nc1ccccc1 → N=C1C=CC=CC1C(=N)CC(=O)O: 41.8
N#Cc1ccco1.Nc1ccccc1 → N=C1C=CC=CC1C(=N)c1ccco1: 38.7
N#CCN.Nc1ccccc1 → N=C1C=CC=CC1C(=N)CN: 39.0
CP(C)C#N.Nc1ccccc1 → CP(C)C(=N)C1C=CC=CC1=N: 39.9
C#N.Nc1ccccc1 → N=CC1C=CC=CC1=N: 38.5
COC#N.Nc1ccccc1 → COC(=N)C1C=CC=CC1=N: 26.0